[3,3] sigmatropic shift, calculated (gas phase, no zero-point energy; closed-shell steps only; from a machine-learned potential, ±3 kJ/mol)

(barrier, reaction energy; kJ/mol)
COC(F)(OC=O)C1=NC1 | CO/C(F)=C1\CN1OC=O | 260 | 180
C=CNN1CN=C1C | CC1=NCN1CC=N | 156 | -89
[N-]=[N+]=NCc1ccco1 | C=C1OC=CC1N=[N+]=[N-] | 133 | 64
O=NCC1N=CCN1 | C=NOC1CNC=N1 | 114 | -64
C=N/C=C1\CON=CC1CC | C=N[C@H]1C(=C)[C@@H](CC)[C@H]1N=O | 233 | 137
[N-]=[N+]=NCC(N)=O | C=C(N)ON=[N+]=[N-] | 301 | 284
C#CC(=O)CC(=O)CF | C=C(CF)OC=C=C=O | 179 | 54
[N-]=[N+]=NC[N+](=O)[O-] | C=[N+]([O-])ON=[N+]=[N-] | 291 | 227
C=CC(Cl)SC=O | S=COC/C=C/Cl | 178 | 36
[N-]=[N+]=NCc1ccccc1 | C=C1C=CC=CC1N=[N+]=[N-] | 170 | 124
N#CCN=[N+]=[N-] | C=C=NN=[N+]=[N-] | 221 | 185
[N-]=[N+]=NCc1cccs1 | C=C1SC=CC1N=[N+]=[N-] | 140 | 78